Calculated reactions, lowest barriers found (electronic energies, gas phase; products apart; closed-shell steps only; machine-learned potential, ±0.5 kcal/mol)

C[Si](C)(C)CP[SiH3]

| product | barrier (kcal/mol) | reaction energy (kcal/mol) | kind |
|---|---|---|---|
| C.C[Si]1(C)CP1[SiH3] | 72.6 | 20.1 | loss of methane |
| C=P[SiH3].C[SiH](C)C | 74.0 | 36.3 |  |
| C[Si]1(C)C[SiH2]PC1.[H][H] | 77.2 | 7.6 | loss of hydrogen |
| C.C[Si](C)=CP[SiH3] | 86.5 | 46.9 | loss of methane |
| CC[Si](C)(C)P[SiH3] | 91.9 | -2.5 |  |
| C=[Si](C)C.CP[SiH3] | 93.7 | 54.5 |  |